Retro-[4+2] cycloaddition, calculated (gas phase, no zero-point energy; products apart; closed-shell steps only; ±0.7 kcal/mol)

(reaction energy, barrier; kcal/mol)
- CC1=CCCC(=S)S1 → C=C=S.C=CC(C)=S: +49.7, 69.5
- C[C@]12CC[C@H](CO1)C(F)=N2 → C=O.CC1=NC(F)=CCC1: +32.3, 43.7
- CN[C@H]1C=C(C)CC[C@@H]1C → C=C(C)/C=C/NC.C=CC: +37.5, 64.4
- C[C@]12CC[C@H](CO1)C(F)=N2 → C=C.CC1=NC(F)=CCO1: +38.0, 58.6
- ClC1=NNCCO1 → C=C.N=NC(=O)Cl: +27.9, 52.4
- CC1(N)C=COCC1=N → C/C(N)=C/C=O.C=C=N: +18.2, 64.8